Calculated relative energies of isomers, kcal/mol (gas phase, no zero-point energy; best shapes found; ±0.6 kcal/mol)

C=C(S)COC(N)=O < NC1OC=C(S)CO1 < C=C(COC=O)SN < N[C@H]1OC[C@H]2S[C@H]2O1 < NC1OCC(=S)CO1 < N=COCC(=S)CO < N[C]OCC(=S)CO
0.0, 21.3, 23.5, 24.8, 25.1, 28.9, 53.3